Calculated relative energies of isomers, eV (electronic energies, gas phase; best shapes found; machine-learned potential, ±0.03 eV)

| isomer | energy |
|---|---|
| CB1C(=O)CCC=C1O | 0.00 |
| CB1C(=O)CCCC1=O | 0.14 |
| C=[B-]1C(=O)CCCC1=[OH+] | 0.99 |

| isomer | energy |
|---|---|
| O=S1(=O)CCCCN1 | 0.00 |
| C=CCCS(N)(=O)=O | 0.64 |
| N=S1(=O)CCCCO1 | 1.35 |
| C=CCCS(=N)(=O)O | 1.71 |
| C=CCC=S(N)(=O)O | 2.78 |
| C=CCOS(=C)(N)=O | 3.09 |

| isomer | energy |
|---|---|
| CCP(C)OS(N)=O | 0.00 |
| CP(C)CS(N)(=O)=O | 0.05 |
| CP(C)CS(=N)(=O)O | 1.06 |
| CP(C)C=S(N)(=O)O | 1.93 |
| CP1CS(N)(=O)(O)C1 | 2.63 |

| isomer | energy |
|---|---|
| CC1=NC(C)C1=S | 0.00 |
| C=C1NC(C)C1=S | 0.22 |
| C/C=N/C(C)=C=S | 0.22 |
| CC1=N[C@@]2(C)S[C@@H]12 | 0.59 |

| isomer | energy |
|---|---|
| CCS(N)(=O)=O | 0.00 |
| CCS(=N)(=O)O | 1.07 |
| CC=S(N)(=O)O | 2.17 |

| isomer | energy |
|---|---|
| O=C1[C@H](Br)O[C@@]1(F)Cl | 0.00 |
| O=C[C@@]1(Br)O[C@@]1(F)Cl | 0.45 |
| F[C@@]1(Cl)O[C@@H]2O[C@@]21Br | 1.23 |
| FC1(Cl)OC=[O+][C-]1Br | 1.77 |

| isomer | energy |
|---|---|
| C=CC1=CC[C]N1 | 0.00 |
| CC=C=C1CC1=N | 1.02 |
| C=C1[C]N/C1=C/C | 1.24 |
| C=CC1=C2CC2N1 | 2.25 |
| C/C=C1/NC2=C1C2 | 2.97 |

| isomer | energy |
|---|---|
| CCCC(C)/C(N)=N/O | 0.00 |
| CCCC(C)/C(N)=[NH+]/[O-] | 0.53 |
| CCC/C(C)=C(/N)NO | 0.86 |
| CCC/C(C)=C(/[NH3+])[N-]O | 2.64 |

| isomer | energy |
|---|---|
| N=CCc1occc1O | 0.00 |
| N=CCC1OC=CC1=O | 0.03 |
| NC1Cc2occc2O1 | 0.31 |
| C=C1OC(C=N)C=C1O | 0.60 |

| isomer | energy |
|---|---|
| C[C@@H]1CO[C@H]([SiH2]Br)C1=C=C=O | 0.00 |
| C[C@@H]1CO[C@@]2(Br)[SiH2]C(=C=O)[C@@H]12 | 0.38 |
| C[C@@H]1CO[C@]([SiH3])(Br)C1=C=C=O | 1.32 |
| CC1=C(C#CO)C([SiH3])(Br)OC1 | 1.89 |
| C[C@@H]1CO[C@@]2(Br)[SiH2]OC#C[C@H]12 | 2.10 |
| C=CCOC([SiH3])(Br)C#CC=O | 2.74 |
| CC(C#CC=O)COC(=[SiH2])Br | 3.36 |
| CC1=C(C#C[O-])C([SiH3])(Br)[OH+]C1 | 3.78 |